Computed barriers for different R in [R]CN=C=O with hydrazoic acid (addition) (gas phase, electronic energies; relative to separate molecules; lowest routes found; machine-learned potential, ±3 kJ/mol)

R = methoxy: COCN=C=O.[N-]=[N+]=N → COC/N=C(/O)N=[N+]=[N-]

barrier, kJ/mol
CC(C)(C)CN=C=O.[N-]=[N+]=N → CC(C)(C)C/N=C(/O)N=[N+]=[N-]: 153
CN=C=O.[N-]=[N+]=N → C/N=C(/O)N=[N+]=[N-]: 154
CC(C)CN=C=O.[N-]=[N+]=N → CC(C)C/N=C(/O)N=[N+]=[N-]: 154
C=CCCN=C=O.[N-]=[N+]=N → C=CCC/N=C(/O)N=[N+]=[N-]: 158
COCN=C=O.[N-]=[N+]=N → COC/N=C(/O)N=[N+]=[N-]: 171